[1,3] shift of a group, calculated reaction energy and barrier (electronic energies, gas phase; closed-shell steps only; from a machine-learned potential)

(reaction energy, barrier; kcal/mol)
N[C@@H]1N=C=CC[Si@H]1F>>N#C[C@@H]1C[Si@@H](F)[C@H]1N  -29 ± 1  19 ± 2
CC1(Br)CC1=C=O>>C/C(Br)=C1/CC1=O  9 ± 1  53 ± 1
CC(C)C(=O)C1CSC1>>CC(C)C1=CCSCO1  0 ± 1  57 ± 2
CN1C(N)=CC1OCO>>CN1C=CC1(N)OCO  2 ± 1  60 ± 1
CS/C(=C(\F)N=S)N(C)C>>C/N=C(\SC)C(C)(F)N=S  -2 ± 2  62 ± 2
COC(=S)C(C)OC>>C/C=C(/OC)SOC  25 ± 1  73 ± 1